Isomers by computed energy, kcal/mol (electronic energies, gas phase; best shapes found; ±0.6 kcal/mol)

isomer,energy
C=C(/C=C\C=N)CC,0
C=C(C=C=CN)CC,14
CC/C(C)=C\C#CN,15
CC/C(C)=C/C#CN,15
C#C/C=C(/CC)CN,18
CC1(C=C=CN)CC1,24
CCC1(C)C=C1C=N,30
C=C(/C=C\[C]N)CC,32

isomer,energy
CCN[Si](C)(C)C,0
CCN(C)[SiH](C)C,19
[CH2-][SiH](C)[NH+](C)CC,68